Calculated reaction energies (gas phase, no zero-point energy; relative to separate molecules; products apart, ions in contact; closed-shell steps only; machine-learned potential)

Reactions of CC(=O)/C=C/[SiH3].[CH2-][S+](C)C

| product | reaction energy (kcal/mol) | kind |
|---|---|---|
| C/C([O-])=C/C=[SiH2].C[S+](C)C | +4.8 ± 0.7 | hydrogen transfer between molecules |

Reactions of C[C@H](C[SiH3])C[C@](C)(N)O

| product | reaction energy (kcal/mol) | kind |
|---|---|---|
| CC(=O)CC(C)C[SiH3].N | +4.9 ± 0.6 | loss of ammonia |
| CC(C)CC(C)(O)N[SiH3] | -12.7 ± 0.6 |  |
| C=C(N)CC(C)C[SiH3].O | +13.2 ± 0.6 | loss of water |
| C=C(O)CC(C)C[SiH3].N | +17.5 ± 0.6 | loss of ammonia |
| CC(C)C[SiH3].CC(N)=O | -4.0 ± 0.6 |  |
| C/C(O)=C\C(C)C[SiH3].N | +15.8 ± 0.6 | loss of ammonia |
| C.CC(C[SiH3])CC(N)=O | -6.6 ± 0.6 | loss of methane |
| C.CC(C[SiH3])CC(=N)O | +5.3 ± 0.6 | loss of methane |

Reactions of CS[C@H]1CC[C@@H]1C

| product | reaction energy (kcal/mol) | kind |
|---|---|---|
| CC1=CCC1.CS | +26.3 ± 0.5 | loss of methanethiol |

Reactions of C=C(CN)C(CF)OC

| product | reaction energy (kcal/mol) | kind |
|---|---|---|
| C=C(CN)C(=C)OC.F | +4.8 ± 0.6 | loss of hydrogen fluoride |
| CO[C@H](CF)[C@@]1(C)CN1 | +7.4 ± 0.6 |  |
| CO[C@H](CF)[C@]1(C)CN1 | +7.6 ± 0.6 |  |
| C=CC(CF)OC.C=N | +24.1 ± 0.6 |  |

Reactions of S=CC1CC1

| product | reaction energy (kcal/mol) | kind |
|---|---|---|
| C1=CSCC1 | -21.4 ± 0.4 | [1,3] shift of a group |
| C=C/C=C\S | -5.9 ± 0.4 |  |
| CCC=C=S | -3.4 ± 0.4 |  |
| C/C=C/C=S | -10.2 ± 0.3 |  |
| C=CCC=S | -1.8 ± 0.3 |  |
| C1C[C@@H]2S[C@H]12 | +1.5 ± 0.3 |  |
| SC=C1CC1 | +13.7 ± 0.4 | [1,3] hydrogen shift |
| S[C@@H]1[C@@H]2C[C@H]12 | +21.9 ± 0.4 |  |
| C=C(C)C=S | -10.2 ± 0.3 |  |

Reactions of B/C=C(\C)C(=C)C(=O)CS

| product | reaction energy (kcal/mol) | kind |
|---|---|---|
| B/C=C(\C)C(=C)C1(O)CS1 | +8.2 ± 0.7 |  |
| B/C=C(\C)C(C)=C=O.C=S | +24.1 ± 0.7 |  |
| C=C1C(CS)=[O+][BH-]=CC1C | -5.5 ± 2.1 |  |
| C=C(C(=O)CS)C1(C)BC1 | +15.3 ± 0.7 |  |
| B/C=C(\C)C(=C)C=O.C=S | +30.2 ± 0.7 |  |

Reactions of C=C(NF)OC.CC1=CN1[SiH3]

| product | reaction energy (kcal/mol) | kind |
|---|---|---|
| COC(=N)C[N+]1([SiH3])[C-]=C1C.F | -61.4 ± 0.8 |  |
| CO/C(CC1(C)CN1[SiH3])=N/F | -84.6 ± 0.8 | addition |
| CO/C(C[C@H]1N[C@]1(C)[SiH3])=N\F | -68.0 ± 0.8 |  |

Reactions of C[C@@]1(C#N)CC[C@]1(C)S

| product | reaction energy (kcal/mol) | kind |
|---|---|---|
| CC(=S)CCC(C)=C=N | +20.3 ± 0.6 |  |
| C[C@]12[C]NS[C@@]1(C)CC2 | +40.3 ± 0.6 |  |
| CCC(C)(C#N)C(C)=S | -4.4 ± 0.6 |  |
| CC1=CCC1(C)C#N.S | +23.1 ± 0.6 | loss of hydrogen sulfide |

Reactions of O=C1CCCC1B(O)O

| product | reaction energy (kcal/mol) | kind |
|---|---|---|
| OB(O)OC1=CCCC1 | -8.0 ± 0.6 | [1,3] shift of a group |
| O=BO.OC1=CCCC1 | +42.7 ± 0.6 |  |
| OB(O)C1=C(O)CCC1 | +6.2 ± 0.6 | [1,3] hydrogen shift |
| O=C=CCCCB(O)O | +29.1 ± 0.6 |  |
| OB(O)C1CCC=C1O | +15.0 ± 0.6 | [1,3] hydrogen shift |
| CCCC(=C=O)B(O)O | +17.1 ± 0.6 |  |
| OB(O)[C@]12CCC[C@H]1O2 | +27.4 ± 0.6 |  |
| O=CCC/C=C\B(O)O | +26.5 ± 0.6 |  |
| C=CC(B(O)O)C(=C)O | +33.4 ± 0.6 |  |
| OB(O)[C@H]1[C@H]2CC[C@@]12O | +51.1 ± 0.6 |  |

Reactions of Cc1ccc([C@H]2CC[C@H]([N+](=O)[O-])C2=O)cc1

| product | reaction energy (kcal/mol) | kind |
|---|---|---|
| Cc1ccc(C2CCC=[N+]([O-])OC2=O)cc1 | +11.9 ± 1.1 | [1,3] shift of a group |
| Cc1ccc(C2CC=CC2=O)cc1.O=NO | +11.0 ± 1.1 |  |
| Cc1ccc(C2CC/C(=[N+](\[O-])O)C2=O)cc1 | +1.8 ± 1.1 | [1,3] hydrogen shift |
| Cc1ccc([C@H]2CC[C@H](ON=O)C2=O)cc1 | +1.3 ± 1.1 | [1,2] shift of a group |
| Cc1ccc(C2CCO[N+]([O-])=CC2=O)cc1 | +23.1 ± 1.1 | [1,3] shift of a group |

Reactions of O=C1CCCC1C1CCC1

| product | reaction energy (kcal/mol) | kind |
|---|---|---|
| OC1=CCCC1C1CCC1 | +11.6 ± 0.4 | [1,3] hydrogen shift |
| OC1=C(C2CCC2)CCC1 | +10.1 ± 0.4 | [1,3] hydrogen shift |
| CCCC(=C=O)C1CCC1 | +21.9 ± 0.4 |  |
| CCC/C=C1\CCCC1=O | -8.0 ± 0.4 |  |
| O=C=CCCCC1CCC1 | +23.3 ± 0.4 |  |
| O[C@]12CCC[C@H]1[C@@H]1C[C@H]2C1 | +3.0 ± 0.4 |  |
| O=CCC/C=C/C1CCC1 | +22.2 ± 0.4 |  |
| C=CC(C(C)=O)C1CCC1 | +18.2 ± 0.4 |  |

Reactions of CC(=O)[C@@H]1CC[C@H](C(C)=O)C1=O

| product | reaction energy (kcal/mol) | kind |
|---|---|---|
| C=C=O.CC(=O)C1CCC=C1O | +38.7 ± 0.5 | loss of ketene |
| C=C(O)[C@H]1CC[C@@H](C(C)=O)C1=O | +10.8 ± 0.5 | [1,3] hydrogen shift |
| CC(=O)C1=C(O)C(C(C)=O)CC1 | -1.8 ± 0.5 | [1,3] hydrogen shift |
| CC(=O)CCCC(=C=O)C(C)=O | +15.0 ± 0.5 |  |